Calculated barriers for different R in [R]C1=CC(=O)OC1=O with hydrogen sulfide (gas phase, no zero-point energy; relative to separate molecules; lowest routes found; machine-learned potential, ±0.8 kcal/mol)

R = acetyl: CC(=O)C1=CC(=O)OC1=O.S → CC(=O)/C(=C/C(=O)S)C(=O)O

barrier, reaction energy (kcal/mol)
R = chloro, 43, -3
R = trimethylsilyl, 43, -2
R = cyclopropyl, 44, 0
R = 4-fluorophenyl, 45, -1
R = carboxy, 45, -4
R = chloromethyl, 45, -2
R = acetyl, 47, -3